Computed reactions, easiest found (gas phase, electronic energies; products apart, ions in contact)

{
 "reactant": "C/C(O)=C/NS",
 "reactions_kcal_mol": [
  {
   "product": "CC(=O)C=[NH2+].[SH-]",
   "barrier": 26.3,
   "reaction_energy": 22.0,
   "error": 0.5
  },
  {
   "product": "CC(=O)C=N.S",
   "barrier": 31.9,
   "reaction_energy": -1.7,
   "error": 0.4,
   "type": "loss of hydrogen sulfide"
  },
  {
   "product": "CC(=[OH+])CN[S-]",
   "barrier": 61.7,
   "reaction_energy": 29.6,
   "error": 2.0,
   "type": "[1,3] hydrogen shift"
  },
  {
   "product": "CC(=O)/C=N/S.[H][H]",
   "barrier": 70.0,
   "reaction_energy": 20.5,
   "error": 0.5,
   "type": "loss of hydrogen"
  }
 ]
}